Calculated reaction energies (gas phase, electronic energies; ±0.03 eV)

Start: CCC(=O)C(N)BSC
- CC[C@@H]1OB(SC)[C@H]1N: ΔE = -0.86 eV
- CC/C(O)=C(\N)BSC: ΔE = 0.19 eV
- C/C=C(\O)C(N)BSC: ΔE = 0.55 eV